Calculated relative energies of isomers, kJ/mol (gas phase, no zero-point energy; best shapes found; machine-learned potential, ±3 kJ/mol)

C/N=C1\C(C)=C(O)OC1C  0
C/C=C1/O/C(=N\C)C(C)O1  30
C/C=C(\O)N(C)C(C)=C=O  115
CC#COC(C)/C(O)=N/C  187

---

CC/C(CNC=O)=C(\C)O  0
CCC(=O)CNCC(C)=O  41
CCC1(C(C)=O)CNCO1  42
C=NCOC(CC)C(C)=O  119
CC[C@@]12CN(CO1)[C@]2(C)O  164